Lowest calculated barriers found (gas phase, electronic energies; products apart)

{
  "reactant": "C#CC(C#CC)CF",
  "reactions_kcal_mol": [
    {
      "product": "C=C=C1C(=C)C1CF",
      "barrier": 52,
      "reaction_energy": 10,
      "error": 1
    },
    {
      "product": "C#CC(=C)C#CC.F",
      "barrier": 60,
      "reaction_energy": 6,
      "error": 1,
      "type": "loss of hydrogen fluoride"
    },
    {
      "product": "CC#CC1(CF)C=C1",
      "barrier": 68,
      "reaction_energy": 15,
      "error": 1
    },
    {
      "product": "CC#CC=C=CCF",
      "barrier": 71,
      "reaction_energy": -5,
      "error": 2,
      "type": "[1,3] shift of a group"
    }
  ]
}


{
  "reactant": "C=c1[nH]n(Cl)c(=C)[nH]o1",
  "reactions_kcal_mol": [
    {
      "product": "C=C1N=NC(=C)ON1.Cl",
      "barrier": 12,
      "reaction_energy": -14,
      "error": 2,
      "type": "loss of hydrogen chloride"
    },
    {
      "product": "N=C1CCC(=O)NN1Cl",
      "barrier": 22,
      "reaction_energy": -74,
      "error": 1,
      "type": "[3,3] sigmatropic shift"
    }
  ]
}